[1,3] shift of a group, calculated reaction energy and barrier (gas phase, electronic energies; closed-shell steps only)

(reaction energy, barrier; kcal/mol)
O=C=C1N=CC1F>>O=C(F)C1=CC=N1  +5.9 ± 0.5  65.4 ± 0.5
C#CC(C)C#C>>C#CC=C=CC  -5.2 ± 0.3  75.7 ± 2.0
C[C@H]1[C@H](N)C=C(C=O)N1C>>C/N=C(/C=O)[C@H]1[C@@H](C)[C@@H]1N  +19.0 ± 0.7  86.8 ± 2.1
C/N=C\CF>>C=CN(C)F  +40.1 ± 0.4  84.9 ± 0.4
C/N=C(\C)S(C)(=O)=O>>CC(N(C)C)=S(=O)=O  +17.9 ± 0.6  67.5 ± 0.6
O=NC(=O)N1CC1O>>O=NC1=NCC(O)O1  -18.5 ± 2.1  26.9 ± 2.1
CC1CSC(NO)=C1F>>C[C@H]1C[C@@]1(F)C(=S)NO  +2.6 ± 0.6  55.8 ± 2.1
N#CC1CCC[SiH2]1>>C1=CCCC[SiH2]N=1  +18.8 ± 0.5  47.7 ± 0.5
CCC/N=N/SS>>CCCN(S)N=S  +11.4 ± 0.5  35.6 ± 0.6